Loss of hydrogen chloride, calculated (electronic energies, gas phase; products apart; closed-shell steps only)

(reaction energy, barrier; kcal/mol)
- COC(N=N)N(C)P(O)Cl → COC(N=N)N(C)P=O.Cl: +18.3 ± 0.7, 27.5 ± 0.7
- CC1=COCC1Cl → Cc1ccoc1.Cl: +1.7 ± 0.5, 33.6 ± 0.5
- CC/C(Cl)=N/NC(C)O → CCC1=NNC(C)O1.Cl: +6.0 ± 0.6, 43.5 ± 0.6
- CNC(=O)PC(C)(F)Cl → CNC(=O)/P=C(/C)F.Cl: +17.7 ± 0.6, 43.9 ± 0.7
- O[C@@H]1CCC[C@H]1Cl → Cl.OC1C=CCC1: +18.7 ± 0.5, 55.5 ± 0.5
- C/C(O)=C\CNCl → C/C(O)=C\C=N.Cl: -17.2 ± 0.5, 57.6 ± 2.1
- CC(Cl)CC(=N)CS → C=CCC(=N)CS.Cl: +21.6 ± 0.6, 61.0 ± 0.6
- CCCC(C)(Cl)CCCl → C=CC(C)(Cl)CCC.Cl: +19.6 ± 0.6, 63.1 ± 0.6
- CCO/C(Cl)=C\N=C=NC → CCOC#CN=C=NC.Cl: +44.7 ± 0.7, 63.6 ± 0.7
- CC[C@@]1(ON)C[C@@]1(C)Cl → CCC1(ON)C=C1C.Cl: +37.1 ± 0.6, 71.0 ± 0.6